Calculated reactions, lowest barriers found (gas phase, electronic energies; reactants and products apart; closed-shell steps only; machine-learned potential)

{"reactant": "CSCN=[N+]=[N][Al-]([Cl])([Cl])[Cl]", "reactions_kj_mol": [{"product": "CSC=N.N#[N+][Al-]([Cl])([Cl])[Cl]", "barrier": 208, "reaction_energy": -190, "error": 9}, {"product": "C=N/[N+](=[N]/[Al-]([Cl])([Cl])[Cl])SC", "barrier": 216, "reaction_energy": 87, "error": 3, "type": "[1,3] shift of a group"}, {"product": "CSC=[N+]=N[NH][Al-]([Cl])([Cl])[Cl]", "barrier": 243, "reaction_energy": -33, "error": 3, "type": "[1,4] hydrogen shift"}, {"product": "CS/C=N/[NH+]=[N]/[Al-]([Cl])([Cl])[Cl]", "barrier": 318, "reaction_energy": 24, "error": 3, "type": "[1,3] hydrogen shift"}]}

* * *

{"reactant": "C#C[C@](N)(CC)[C@H](C)C=C", "reactions_kj_mol": [{"product": "C#C.C=CC(C)C(=N)CC", "barrier": 290, "reaction_energy": 81, "error": 3, "type": "loss of acetylene"}, {"product": "C=C1C=C[C@@H](C)[C@@]1(N)CC", "barrier": 322, "reaction_energy": -147, "error": 3}, {"product": "C=C[C@@H](C)[C@]1(CC)NC1=C", "barrier": 374, "reaction_energy": 18, "error": 3}]}

* * *

{"reactant": "O=CSC#CBr.S=C1NCCS1", "reactions_kj_mol": [{"product": "O=CS/C(=C\\Br)SC1=NCCS1", "barrier": 90, "reaction_energy": -149, "error": 4, "type": "addition"}]}

* * *

{"reactant": "O[C@H]1C[C@@H]2CN[C@H](C1)C2", "reactions_kj_mol": [{"product": "C1=C[C@@H]2C[C@H](C1)CN2.O", "barrier": 303, "reaction_energy": 58, "error": 3, "type": "loss of water"}, {"product": "C[C@@H]1C[C@H](CC=O)CN1", "barrier": 372, "reaction_energy": 34, "error": 3}, {"product": "C[C@@H]1CN[C@H](CC=O)C1", "barrier": 389, "reaction_energy": 39, "error": 3}, {"product": "C[C@@H](O)C[C@H]1CC=NC1", "barrier": 428, "reaction_energy": 34, "error": 3}, {"product": "C=N[C@H]1CCC[C@H](O)C1", "barrier": 496, "reaction_energy": 36, "error": 3}]}

* * *

{"reactant": "CCC[C@H](Cl)[C@H](C)[C@@H]1CS1", "reactions_kj_mol": [{"product": "CCC[C@H](Cl)[C@H](C)/C=C\\S", "barrier": 238, "reaction_energy": 11, "error": 9}, {"product": "CCC[C@H](Cl)[C@H](C)/C=C/S", "barrier": 253, "reaction_energy": 19, "error": 9}]}

* * *

{"reactant": "FC1(CS)CO1.OC(F)[SiH3]", "reactions_kj_mol": [{"product": "F.O=C(CF)CS.O=C[SiH3]", "barrier": 157, "reaction_energy": -21, "error": 3, "type": "loss of hydrogen fluoride"}, {"product": "O[C@H](F)[SiH2]OC[C@H](F)CS", "barrier": 212, "reaction_energy": -255, "error": 3}, {"product": "C[C@](F)(CS)O[SiH2][C@H](O)F", "barrier": 215, "reaction_energy": -301, "error": 3}]}